Calculated reactions (gas phase, no zero-point energy; closed-shell steps only; ±0.6 kcal/mol)

reactant: CC[C@H](C)[N:1]1C[C@H:2]1[CH2:3]N
product: CCC(C)[NH:1]C/[CH:2]=[CH:3]\N
bonds: broken N1–C2, C3–H4; formed N1–H4
barrier: 71.2 kcal/mol

reactant: CC[C@H](C)N1C[C@H:1]1[CH2:2][NH2:3]
product: CCC(C)N1C[CH2:1]1.[CH2:2]=[NH:3]
bonds: broken C1–C2, N3–H4; formed C1–H4
barrier: 89.2 kcal/mol